[1,3] hydrogen shift, calculated barrier and reaction energy (gas phase, electronic energies; closed-shell steps only)

(barrier, reaction energy; kJ/mol)
C/C([O-])=C/CN → [CH2-]/C(O)=C/CN: 213 ± 2, 134 ± 2
C/C([O-])=C\Br → C/C(O)=[C-]\Br: 216 ± 1, 118 ± 1
C=C/C=C(\[O-])CC(C)(C)C → C=C[CH-]/C(O)=C/C(C)(C)C: 219 ± 2, 123 ± 2
C=C([O-])Cc1ccc(Cl)cc1 → [CH-]=C(O)Cc1ccc(Cl)cc1: 263 ± 3, 179 ± 3
C=C([O-])CS → [CH-]=C(O)CS: 267 ± 2, 183 ± 1
C=C([O-])CP(C)C → [CH-]=C(O)CP(C)C: 268 ± 2, 182 ± 2